Calculated reaction energies (electronic energies, gas phase; products apart; closed-shell steps only; from a machine-learned potential, ±0.8 kcal/mol)

From CC(=O)OC(CF)CCF

| product | reaction energy (kcal/mol) |
|---|---|
| CC(=O)O.FC/C=C/CF | +17.8 |
| CC(=O)O.F/C=C\CCF | +16.5 |
| CC(=O)O.F/C=C/CCF | +16.9 |
| C=CC(CF)OC(C)=O.F | +15.1 |
| C=C(CCF)OC(C)=O.F | +13.9 |
| CC(=O)OCC(F)CCF | -0.5 |
| C[C@]1(O)O[C@H](CF)C[C@H]1F | +5.5 |

---

From COc1ccc(CC(S)OC(C)=O)cc1

| product | reaction energy (kcal/mol) |
|---|---|
| CC(=O)O.COc1ccc(CC=S)cc1 | +15.1 |
| COC1=CC[C@]2(C=C1)C[C@H](OC(C)=O)S2 | +27.1 |
| COC1=CC=C2C[C@H](OC(C)=O)S[C@H]2C1 | +14.6 |
| CC(=O)OC=S.COc1ccc(C)cc1 | +21.4 |

---

From CC(=O)OC(C)c1cccs1

| product | reaction energy (kcal/mol) |
|---|---|
| C=Cc1cccs1.CC(=O)O | +13.9 |
| C=C1O[C@H](C)[C@]2(CC=CS2)O1 | +33.9 |
| C=C(O)OC(C)c1cccs1 | +26.1 |
| C=C=O.CC(O)c1cccs1 | +40.2 |

---

From CC(=O)OC(C[N+](=O)[O-])C(F)F

| product | reaction energy (kcal/mol) |
|---|---|
| C=C(OC(C)=O)C(F)F.O=NO | +20.6 |
| CC(=O)OC(/C=[N+](\[O-])O)C(F)F | +13.7 |
| CC(=O)OC(/C=[N+](/[O-])O)C(F)F | +15.3 |
| C=[N+]([O-])OC(C)=O.O=CC(F)F | +43.2 |
| CC(=O)OC(CON=O)C(F)F | +3.1 |
| CC(=O)OC1CN(O)OC1(F)F | +0.5 |

---

From CC(=O)OC(CCl)CCCO

| product | reaction energy (kcal/mol) |
|---|---|
| CC(=O)O.OCCC/C=C\Cl | +16.4 |
| CC(=O)O.OCCC/C=C/Cl | +17.1 |
| CC(=O)O.OCC/C=C\CCl | +16.1 |
| C=CCC(CCl)OC(C)=O.O | +11.8 |
| C=C=O.OCCCC(O)CCl | +39.5 |
| C=O.CCC(CCl)OC(C)=O | +18.1 |

---

From CC(=O)OC(Cl)CC(N)=O

| product | reaction energy (kcal/mol) |
|---|---|
| CC(=O)Cl.NC(=O)CC=O | +19.2 |
| CC(=O)OC(Cl)CC(=N)O | +12.2 |
| C[C@]1(O)OC(N)=C[C@@H](Cl)O1 | +23.9 |
| C=C=O.NC(=O)CC(O)Cl | +36.6 |
| CC(=O)OC(C)Cl.N=C=O | +14.6 |

---

From CC(=O)OC(CF)CC#N

| product | reaction energy (kcal/mol) |
|---|---|
| CC(=O)O.N#C/C=C\CF | +16.2 |
| CC(=O)O.N#CC/C=C\F | +16.1 |
| CC(=O)O.N#CC/C=C/F | +17.0 |
| C[C@]1(O)N=C=C[C@H](CF)O1 | +63.1 |
| CC(=O)O.N#C/C=C/CF | +15.3 |
| C=C=N.CC(=O)O/C=C\F | +53.8 |

---

From CC(=O)OC(CC1CCC1)[N+](=O)[O-]

| product | reaction energy (kcal/mol) |
|---|---|
| CC(=O)O/C=C/C1CCC1.O=NO | +19.9 |
| CC(=O)OC(CC1CCC1)ON=O | -0.9 |
| CC(=O)O/C(CC1CCC1)=[N+](\[O-])O | +17.0 |
| CC(=O)O[C@H]1C[C@@H]2CCCON1O2 | -5.2 |